Calculated reactions, lowest barriers found (gas phase, no zero-point energy; reactants and products apart; closed-shell steps only)

C[C@@H]1OC[C@H](OCN)O1

| product | barrier (kJ/mol) | reaction energy (kJ/mol) |
|---|---|---|
| CC(OCN)OCC=O | 230 ± 3 | 43 ± 3 |
| C[C@@H]1OC[C@H](O)O1.[CH]N | 261 ± 3 | 228 ± 3 |
| C=COC(CO)OCN | 303 ± 3 | 77 ± 3 |
| CC1OC=CO1.NCO | 309 ± 3 | 102 ± 3 |

* * *

CC[S+]1[BH2-]C(O)C1(Cl)OC

| product | barrier (kJ/mol) | reaction energy (kJ/mol) |
|---|---|---|
| BSCC.CO/C(Cl)=C/O | 142 ± 3 | 11 ± 3 |
| CC[S+]1[BH-]=CC1(Cl)OC.O | 358 ± 3 | 55 ± 3 |
| CCSC(Cl)(CBO)OC | 359 ± 3 | -204 ± 3 |

* * *

NCN1OC1Cl.O/C=C/C(F)=S

| product | barrier (kJ/mol) | reaction energy (kJ/mol) |
|---|---|---|
| O[C@@H](CC(F)=S)NCN1O[C@@H]1Cl | 168 ± 4 | -47 ± 4 |
| NCN1O[C@@]1(Cl)[C@H](O)/C=C(/F)S | 190 ± 4 | -46 ± 4 |
| NCN1O[C@@]1(Cl)[C@H](O)/C=C(\F)S | 286 ± 4 | -33 ± 4 |

* * *

BNCC(P)=C=CCl

| product | barrier (kJ/mol) | reaction energy (kJ/mol) |
|---|---|---|
| P[C@@]12CNB[C@@H]1[C@H]2Cl | 171 ± 2 | -136 ± 2 |
| PC1=C(CCl)BNC1 | 199 ± 2 | -182 ± 2 |
| BNCC(=P)C#C.Cl | 203 ± 2 | 60 ± 2 |
| BN/C=C(/P)C#C.Cl | 233 ± 3 | 29 ± 2 |
| BNCC1=[PH]=C1CCl | 257 ± 9 | -12 ± 2 |
| BN=C.PC#CCCl | 260 ± 2 | 125 ± 2 |
| BNC.P=C=C=CCl | 303 ± 9 | 107 ± 2 |
| BN1CC(P)=CC1Cl | 381 ± 2 | -121 ± 2 |

* * *

BO

| product | barrier (kJ/mol) | reaction energy (kJ/mol) |
|---|---|---|
| B=O.[H][H] | 253 ± 1 | 60 ± 1 |

* * *

CC#C[C@@H]1[C@@H](C)N1S

| product | barrier (kJ/mol) | reaction energy (kJ/mol) |
|---|---|---|
| CC=C=CC(C)N=S | 105 ± 2 | 0 ± 9 |
| CC#C[CH-]/[N+](S)=C\C | 179 ± 2 | 80 ± 2 |
| CC1=C=CC(C)N1S | 230 ± 9 | 30 ± 2 |
| C=C=C=CC(C)NS | 266 ± 2 | 1 ± 2 |

* * *

C=CN(N)C(C)(F)C=N

| product | barrier (kJ/mol) | reaction energy (kJ/mol) |
|---|---|---|
| C=CN(N)C(=C)C=N.F | 166 ± 3 | 56 ± 3 |
| C=CN(N)C(C)=C=N.F | 195 ± 3 | 102 ± 3 |
| C[C@@]1(F)N=CCN[C@@H]1N | 278 ± 9 | -163 ± 3 |
| C/C=N\N.CC(F)=C=N | 294 ± 3 | 115 ± 3 |

* * *

C=NC1OC1=C.C[C@@H]1SS[C@@H]1N

| product | barrier (kJ/mol) | reaction energy (kJ/mol) |
|---|---|---|
| C#N.C/C(=C\[O-])[S+]1SC(N)C1C | 290 ± 4 | -102 ± 4 |

* * *

C#Cc1ccc(C2CCC2)s1

| product | barrier (kJ/mol) | reaction energy (kJ/mol) |
|---|---|---|
| C#Cc1ccc(C(C)C=C)s1 | 332 ± 9 | -13 ± 3 |
| C#Cc1ccc(C(=C)CC)s1 | 336 ± 9 | -32 ± 3 |
| C1=C=CSC(C2CCC2)=CC=1 | 370 ± 3 | 239 ± 3 |

* * *

BC/C(C)=C(/C)O/C=C\C#C

| product | barrier (kJ/mol) | reaction energy (kJ/mol) |
|---|---|---|
| C[C@@]1([C@]2(C)C=C=CC=[O+]2)[BH2-]C1 | 145 ± 3 | 139 ± 9 |

* * *

CC(=O)SC(C)(C)Cl

| product | barrier (kJ/mol) | reaction energy (kJ/mol) |
|---|---|---|
| CC(=O)Cl.CC(C)=S | 181 ± 2 | 77 ± 2 |
| C=C(C)Cl.CC(O)=S | 223 ± 2 | 106 ± 2 |
| CC(=S)OC(C)(C)Cl | 266 ± 2 | 51 ± 2 |
| C=C(O)SC(C)(C)Cl | 292 ± 2 | 82 ± 2 |

* * *

CCC(=C=CP)N(C)OC

| product | barrier (kJ/mol) | reaction energy (kJ/mol) |
|---|---|---|
| CC/C(=C/C=P)N(C)OC | 192 ± 3 | -67 ± 3 |
| CCC(=N\C)/C(=C/P)OC | 197 ± 9 | -198 ± 3 |